Easiest reactions found, calculated (gas phase, no zero-point energy; products apart; ±0.6 kcal/mol)

{"reactant": "C=C(NC)SN", "reactions_kcal_mol": [{"product": "CNC(C)=S=N", "barrier": 39.4, "reaction_energy": 18.2, "type": "[1,4] hydrogen shift"}, {"product": "C/N=C(/C)SN", "barrier": 58.5, "reaction_energy": -5.9, "type": "[1,3] hydrogen shift"}]}
{"reactant": "C=C(C)C(F)(F)CO", "reactions_kcal_mol": [{"product": "C=O.CC(C)=C(F)F", "barrier": 52.3, "reaction_energy": 25.1, "type": "loss of formaldehyde"}, {"product": "C=C(C)/C(F)=C/O.F", "barrier": 66.6, "reaction_energy": 14.1, "type": "loss of hydrogen fluoride"}, {"product": "CC1(C)OCC1(F)F", "barrier": 67.3, "reaction_energy": 4.9}, {"product": "C=C(C)/C(F)=C\\O.F", "barrier": 69.7, "reaction_energy": 19.3, "type": "loss of hydrogen fluoride"}, {"product": "CC1COCC1(F)F", "barrier": 75.7, "reaction_energy": -7.3}]}